Reactions found by calculation (gas phase, no zero-point energy; relative to separate molecules; products in contact; machine-learned potential, ±1 kcal/mol)

CCCOS(=O)(=O)[O:1][CH3:2].OP(O)(O)=[O:3] → CCCOS(=O)([O-])=[O:1].O[P+](O)(O)[O:3][CH3:2] (substitution at carbon): broken O1–C2; formed C2–O3; ΔE -8.4 kcal/mol, activation energy 47.5 kcal/mol